Calculated relative energies of isomers, eV (gas phase, electronic energies; best shapes found; ±0.02 eV)

C=C[C@H](S)[C@H]1OCS[C@@H]1C < C=C[C@H](S)[C@@H]1CCSCO1 < S/C=C\CC/C=C/OCS < C=C[C@H](S)[C@H](C=C)OCS
0.00, 0.04, 0.87, 0.96

C=NC1COC(=O)O1 < O=C1OCC2(CN2)O1 < O=C(O)OCC1C=N1 < O=C1OCC2CN2O1 < O=CON1CC1C=O
0.00, 0.49, 1.15, 2.26, 2.62